Calculated start, saddle point and product (gas phase, no zero-point energy; machine-learned potential, ±0.5 kcal/mol)

C=N/C(C)=C(/[SiH3])S → C/N=C(/C)C([SiH3])=S ([1,5] hydrogen shift)

Reactant (Å):
C -2.0 0.2 -1.5
N -1.6 -0.6 -0.6
C -0.5 -0.1 0.1
C -0.8 0.7 1.3
C 0.8 -0.5 -0.2
Si 2.3 -0.0 0.8
S 1.1 -1.6 -1.6
H -2.9 -0.2 -2.0
H -1.6 1.1 -1.8
H -1.5 0.1 2.0
H -1.3 1.6 1.0
H 0.1 0.9 1.9
H 3.5 -0.4 -0.0
H 2.3 1.4 1.0
H 2.4 -0.7 2.1
H -0.1 -2.0 -1.8

Transition state (Å), 27 kcal/mol above it:
C -1.7 -0.6 -1.7
N -1.6 -0.2 -0.4
C -0.5 0.3 0.1
C -0.7 1.0 1.4
C 0.8 -0.1 -0.3
Si 2.1 -0.2 0.9
S 1.1 -0.8 -1.8
H -2.5 -1.2 -2.0
H -1.5 0.2 -2.5
H -1.2 0.3 2.1
H -1.4 1.8 1.3
H 0.2 1.4 1.8
H 3.2 -1.0 0.3
H 2.6 1.1 1.3
H 1.7 -0.9 2.2
H -0.5 -1.2 -2.0

Product (Å), at 1 kcal/mol:
C -1.4 -1.2 -0.9
N -1.5 0.1 -0.3
C -0.4 0.8 0.0
C -0.6 2.2 0.6
C 1.0 0.3 -0.2
Si 1.6 -1.2 0.7
S 2.0 1.0 -1.2
H -1.8 -1.9 -0.2
H -1.9 -1.2 -1.8
H -0.1 2.2 1.6
H -1.6 2.4 0.7
H -0.1 2.9 -0.1
H 2.0 -2.3 -0.2
H 2.8 -0.8 1.6
H 0.5 -1.8 1.6
H -0.3 -1.5 -1.2

Changing bonds at start, saddle and product (Å; atoms numbered as listed): S7–H16 1.34, 1.63, 3.48; C1–H16 2.91, 1.35, 1.09